Calculated relative energies of isomers, kJ/mol (gas phase, electronic energies; best shapes found; machine-learned potential, ±3 kJ/mol)

| isomer | energy |
|---|---|
| C[Si](C)(C)c1cccc(S)c1 | 0 |
| C[Si](C)(C)C1=CC(=S)CC=C1 | 98 |
| C[Si](C)(C)C1=CC=CC(=S)C1 | 100 |

---

| isomer | energy |
|---|---|
| C/C=C/C=C/Cl | 0 |
| C=C/C=C\CCl | 12 |
| C=CC/C=C/Cl | 28 |
| CC1CC=C1Cl | 36 |
| ClCC1C=CC1 | 51 |
| C=C[C@H]1C[C@@H]1Cl | 54 |
| Cl[C@H]1C[C@H]2C[C@H]21 | 60 |

---

| isomer | energy |
|---|---|
| CC(=O)C(=N)/C=C\Br | 0 |
| CC(=O)C(N)=C=CBr | 33 |
| C=C(O)C(N)=C=CBr | 91 |
| C/C(O)=C(\N)C#CBr | 110 |
| CC1(O)C(=N)/C1=C/Br | 174 |

---

| isomer | energy |
|---|---|
| CS(=O)CC(=O)/N=C/CCl | 0 |
| [CH2-][S+]1CC(=O)NC(CCl)O1 | 33 |
| C[S+]1C=C([O-])NC(CCl)O1 | 40 |
| [CH2-][S+](C)OC(CCl)N=C=O | 76 |

---

| isomer | energy |
|---|---|
| CN(C)c1cccc(O)c1 | 0 |
| CN(C)C1=CC(=O)C=CC1 | 49 |
| CN(C)C1=CC(=O)CC=C1 | 57 |
| CN(C)C1=CC=CC(=O)C1 | 58 |
| CN(C)C1=C=C(O)CC=C1 | 244 |

---

| isomer | energy |
|---|---|
| FCc1ccc([SiH3])cc1 | 0 |
| FC=C1C=CC([SiH3])C=C1 | 106 |
| C=C1C=CC(F)([SiH3])C=C1 | 117 |
| C=C1C=CC([SiH3])=CC1F | 120 |
| FCC1=CC2[SiH2]C2=CC1 | 222 |
| FCC1=C=CC([SiH3])=CC1 | 307 |